Reactions found by calculation (electronic energies, gas phase; products apart; machine-learned potential, ±0.03 eV)

CCC(C)(C)[C:1](OC)([OH:2])[SH:3]>>CCC(C)(C)[C:1](OC)=[O:2].[SH2:3]
broken C1-S3, O2-H4; formed S3-H4
Ea = 1.26 eV   ΔE = -0.40 eV

CCC(C)(C)[C:1](O)([SH:2])[O:3]C>>CCC(C)(C)[C:1](O)=[S:2].C[OH:3]
broken C1-O3, S2-H4; formed O3-H4
Ea = 1.40 eV   ΔE = 0.15 eV

CCC(C)(C)[C:1](OC)([OH:2])[SH:3]>>CCC(C)(C)[C:1](OC)=[S:3].[OH2:2]
broken C1-O2, S3-H4; formed O2-H4
Ea = 1.61 eV   ΔE = -0.03 eV

CC[C:1](C)(C)[C:2](O)(OC)[SH:3]>>CC[CH:1](C)C.CO[C:2](O)=[S:3]
broken C1-C2, S3-H4; formed C1-H4
Ea = 3.04 eV   ΔE = 0.00 eV

CC[C:1](C)(C)[C:2](S)(OC)[OH:3]>>CC[CH:1](C)C.CO[C:2](S)=[O:3]
broken C1-C2, O3-H4; formed C1-H4
Ea = 3.55 eV   ΔE = -0.23 eV